Isomers by computed energy, kcal/mol (gas phase, no zero-point energy; best shapes found; machine-learned potential, ±0.6 kcal/mol)

C/N=C1\COCC1(Cl)OC < C=NC(=C)C(Cl)(CO)OC < C=C1N(C)OCC1(Cl)OC
0, 7, 32

---

C/C=N\C(=C/CC)CC < CC/N=C1\CCC1CC < CCNC1=C(CC)CC1
0, 4, 12

---

C=C1C(CO)=C(C)C1N < C=C=C(CO)/C(C)=C/N < CC1=C(CO)C1(C)C=N < C=C1/C(=C(\C)CN)C1O
0, 3, 17, 21

---

CC(C)(C)OCCC=[NH2+] < CC(C)(C)OC1C[NH2+]C1 < CC(C)(C)[O+]1CC1CN
0, 15, 36

---

CNCNC=N < CN(C)/N=C/N < CN(C)NC=N < C[N-]N/C=[NH+]/C < C[NH+](C)N[C-]=N
0, 21, 24, 47, 83

---

CC(NN(C)N=O)C(N)=O < CNN(N=O)C(C)C(N)=O < CC([N-]/[N+](C)=N\O)C(N)=O < C[C@@H]1N2N(C)N2O[C@]1(N)O < CC(C(N)=O)N1N(C)N1O < CC(C(=N)O)N1N(C)N1O
0, 2, 7, 31, 34, 45